Computed reactions, easiest found (gas phase, electronic energies; products apart; closed-shell steps only)

# C=CC(C)(O)C(=C)Cl

| product | barrier (kcal/mol) | reaction energy (kcal/mol) | kind |
|---|---|---|---|
| C[C@]1(O)[C@H]2CC[C@]21Cl | 59 ± 2 | 10 ± 1 |  |
| C=C(Cl)[C@]1(C)O[C@H]1C | 71 ± 1 | 6 ± 1 |  |
| C=C[C@]1(C)O[C@@]1(C)Cl | 72 ± 1 | 4 ± 1 |  |
| C=C=C(C)C(=C)Cl.O | 78 ± 1 | 22 ± 1 | loss of water |
| CC1=CCCC1(O)Cl | 80 ± 2 | -25 ± 1 |  |
| C=CC(C)=O.C=CCl | 83 ± 1 | 11 ± 1 |  |
| C=C.C=C(Cl)C(C)=O | 86 ± 1 | 12 ± 1 | loss of ethylene |
| C.C=CC(=O)C(=C)Cl | 86 ± 1 | 9 ± 1 | loss of methane |

# C#C[C@H](O)OC(=C)[C@@H](C)O

| product | barrier (kcal/mol) | reaction energy (kcal/mol) | kind |
|---|---|---|---|
| CC(O)C(=O)CC=C=CO | 29 ± 1 | -19 ± 1 | [3,3] sigmatropic shift |
| C#CC=O.CC(=O)C(C)O | 35 ± 1 | -2 ± 1 |  |
| C#CC=O.C=C(O)C(C)O | 47 ± 1 | 11 ± 1 |  |
| C#C[C-](O)/[O+]=C(\C)C(C)O | 56 ± 1 | 44 ± 2 | [1,4] hydrogen shift |
| C/C=C1/C/C(=C/O)C(O)O1 | 73 ± 1 | -40 ± 1 |  |